Computed reactions, easiest found (gas phase, no zero-point energy; products apart; closed-shell steps only; ±0.6 kcal/mol)

reaction, barrier, reaction energy (kcal/mol)
C[C@H](CN)[C@](C)(O)CF -> C=C(C)C(C)(O)CF.N | 66.7 | +13.0
C[C@H](CN)[C@](C)(O)CF -> CC(=O)CC(C)CN.F | 71.7 | -3.0
C[C@H](CN)[C@](C)(O)CF -> C/C(CN)=C(\C)CF.O | 73.7 | +16.1
C[C@H](CN)[C@](C)(O)CF -> C.CC(CN)C(=O)CF | 88.3 | +9.7
C[C@H](CN)[C@](C)(O)CF -> CC(=O)CF.CCCN | 88.5 | +13.8
C[C@H](CN)[C@](C)(O)CF -> CC(=O)C(C)CN.CF | 89.5 | +11.8
C[C@H](CN)[C@](C)(O)CF -> C=N.CCC(C)(O)CF | 105.0 | +21.5